Computed reactant, transition state and product (electronic energies, gas phase; ±0.5 kcal/mol)

C=CN(N)CCOC → C/C=N\N.C=COC

Start (Å)
C 1.2 -0.7 2.5
C 0.2 0.1 2.0
N 0.3 1.1 1.1
N 1.5 1.2 0.4
C -0.9 1.2 0.2
C -1.1 0.0 -0.7
O -0.1 -0.0 -1.7
C -0.2 -1.2 -2.5
H 1.0 -1.4 3.3
H 2.2 -0.6 2.1
H -0.8 -0.1 2.4
H 1.7 2.2 0.3
H 1.5 0.7 -0.5
H -1.8 1.3 0.9
H -0.8 2.1 -0.4
H -1.2 -0.9 -0.1
H -2.1 0.1 -1.2
H -0.2 -2.1 -1.9
H 0.6 -1.1 -3.2
H -1.2 -1.2 -3.0

Saddle point (Å), 60 kcal/mol above the start
C 0.5 -0.6 1.6
C 0.0 0.7 1.9
N 0.2 1.7 1.2
N 1.4 1.6 0.3
C -1.2 1.2 -0.4
C -1.0 -0.1 -0.7
O -0.3 -0.4 -1.8
C 0.1 -1.7 -1.9
H 0.2 -1.4 2.2
H 1.4 -0.7 1.1
H -0.8 0.7 2.5
H 2.1 1.1 0.8
H 1.7 2.6 0.2
H -2.1 1.5 0.2
H -0.8 2.0 -1.0
H -0.4 -0.6 0.3
H -1.9 -0.8 -0.6
H 0.8 -2.0 -1.1
H 0.6 -1.8 -2.9
H -0.8 -2.4 -1.9

Product (Å), 5 kcal/mol from the start
C 1.3 -0.0 1.4
C 0.7 1.3 2.0
N 0.8 2.4 1.4
N 1.3 2.4 0.1
C -1.8 0.7 -0.5
C -1.7 -0.6 -0.9
O -0.5 -1.1 -1.4
C -0.6 -2.5 -1.7
H 1.0 -0.9 2.0
H 2.4 0.0 1.3
H 0.2 1.2 3.0
H 2.1 1.8 -0.0
H 1.6 3.4 -0.0
H -2.7 1.0 -0.1
H -0.9 1.4 -0.6
H 0.9 -0.2 0.4
H -2.5 -1.3 -0.8
H -0.8 -3.0 -0.8
H 0.4 -2.7 -2.1
H -1.4 -2.7 -2.5

Bond lengths, start to saddle to product (Å; atoms in order): N3–C5 1.45, 2.21, 3.63; C6–H16 1.10, 1.31, 2.89; C1–H16 3.57, 1.53, 1.09


O=C1C(F)=C1S → O=C=C(F)[C]S (ring opening)

Start (Å)
O 1.9 1.0 0.7
C 0.7 0.7 0.5
C -0.7 0.7 0.8
F -1.7 1.1 1.4
C -0.2 -0.2 -0.2
S -0.6 -1.5 -1.3
H 0.6 -1.6 -1.7

Saddle point (Å), 20 kcal/mol above the start
O 1.7 0.5 0.2
C 0.6 0.6 0.5
C -0.7 0.6 0.7
F -1.6 1.3 1.5
C -0.8 -0.3 -0.2
S -0.3 -1.4 -1.3
H 1.0 -1.2 -1.3

Product (Å), 14 kcal/mol from the start
O 1.8 0.5 0.2
C 0.7 0.7 0.6
C -0.7 0.5 0.6
F -1.4 1.3 1.5
C -1.1 -0.4 -0.2
S -0.3 -1.4 -1.3
H 1.0 -1.0 -1.1

Changing bonds at start, saddle and product (Å; atoms numbered as listed): C2–C5 1.48, 1.80, 2.22